Calculated relative energies of isomers, eV (electronic energies, gas phase; best shapes found)

isomer,energy
CS[C@@H]1CC[C@H](C)[C@H]1C,0.00
CSC1[C@H](C)CC[C@H]1C,0.05 ± 0.03
C=C[C@@H](SC)[C@H](C)CC,0.78 ± 0.03

---

isomer,energy
O=C=C(C#CCC#CF)N=O,0.00
C=C1C(F)=C1C#CC(=O)N=O,0.61 ± 0.09
O=NC(=O)C#CC12CC1=C2F,1.38 ± 0.09
O=NC1=C=C=C2CC2=C(F)O1,2.07 ± 0.09

---

isomer,energy
Oc1cn[nH]c1S,0.00
Oc1c[nH]nc1S,0.12 ± 0.02
Oc1c[nH][nH]c1=S,0.21 ± 0.02
N=CC(=O)C(=N)S,0.27 ± 0.02

---

isomer,energy
C=C1OCC(C)(SC)O1,0.00
C#COC(C)(CO)SC,1.74 ± 0.03
CSC1(C)COC[C]O1,2.34 ± 0.03

---

isomer,energy
C[C@@H]1CC[C@@]2(C)S[C@@]12C,0.00
C=C1CC[C@@H](C)[C@]1(C)S,0.42 ± 0.03
C[C@@]12CC[C@@H](C1)[C@]2(C)S,0.81 ± 0.03
C=C(CCCC)C(C)=S,0.89 ± 0.03
C/C=C/C/C(C)=C(/C)S,1.05 ± 0.03
C=CCCC(C)C(C)=S,1.05 ± 0.03
C=CCC/C(C)=C(/C)S,1.15 ± 0.03
C[C@@H]1[C@@H]2C[C@]2(C)[C@@]1(C)S,1.52 ± 0.03

---

isomer,energy
N[C@@H]1CCC[C@@H](N)C1CCl,0.00
C[C@@H]1C[C@@H](N)[C@H](CCl)[C@H]1N,0.04 ± 0.03
CCCC(N)/C(=C/N)CCl,0.60 ± 0.03
CCC[C@@H](N)[C@H](C=N)CCl,0.72 ± 0.03

---

isomer,energy
N/C(C=O)=C(\Cl)CCl,0.00
NC(=C=O)C(Cl)CCl,0.51 ± 0.02
NC(=C/O)/C(Cl)=C/Cl,0.68 ± 0.02
N[C@]1(C=O)[C@H](Cl)[C@@H]1Cl,0.76 ± 0.02

---

isomer,energy
C=C(Cl)C(=N)/C=N/N,0.00
C=C(Cl)C(=N)CN=N,0.33 ± 0.02
C=C(Cl)C(=N)[CH-][NH+]=N,0.66 ± 0.02
[NH-]C1=C(Cl)C[NH+]=NC1,1.60 ± 0.09

---

isomer,energy
CC(CCP=O)CSN,0.00
C[C@@H](CSN)[C@H]1CP1O,0.05 ± 0.03
C/C(=C\CPO)CSN,0.13 ± 0.03

---

isomer,energy
CCC(O)(C#N)/C=C/Br,0.00
CC[C@@]1(C#N)C[C@H](Br)O1,0.14 ± 0.03
CC[C@@]1(C#N)[CH-][C@H](Br)[OH+]1,3.62 ± 0.03